Calculated reactions and barriers (gas phase, electronic energies; products apart; from a machine-learned potential)

O=[C:1]1B2C=C2[C:2]1=O → O=[C:2]=C1C=[B-]1[C:1]#[O+] (ring opening): broken C1–C2; ΔE -30.8 ± 2.1 kcal/mol; activation energy 11.4 ± 0.6 kcal/mol


CC[C@H]1[C@H](N)[C@:2](P)([OH:3])[NH:1]1 → CC[C@@H]([C@H](N)[C:2](P)=[O:3])[NH2:1] (rearrangement): broken N1–C2, O3–H4; formed N1–H4; ΔE -14.1 ± 0.6 kcal/mol; activation energy 33.1 ± 0.6 kcal/mol

CC[C@@H]1N[C@@:1](P)([OH:2])[C@H:3]1[NH2:4] → CCC(N[C:1](P)=[O:2])[CH-:3][NH3+:4] (rearrangement): broken C1–C3, O2–H5; formed N4–H5; ΔE +29.0 ± 0.6 kcal/mol; activation energy 44.3 ± 0.6 kcal/mol

CC[C@@H]1N[C@:1]([OH:2])([PH2:3])[C@H]1N → CC[C@@H]1N[C:1](=[O:2])[C@H]1N.[PH3:3] (fragmentation): broken C1–P3, O2–H4; formed P3–H4; ΔE -3.9 ± 0.6 kcal/mol; activation energy 47.1 ± 0.6 kcal/mol

CC[C@H]1[C@H](N)[C@:2](P)([OH:3])[NH:1]1 → CC[C@H]1[C@H](N)[C:2](P)=[N:1]1.[OH2:3] (loss of water): broken N1–H4, C2–O3; formed O3–H4; ΔE +12.2 ± 0.7 kcal/mol; activation energy 49.8 ± 0.6 kcal/mol

CC[C@@H:1]1[NH:2][C@:3](O)(P)[C@H:4]1N → CC[CH:1]=[NH:2].N/[CH:4]=[C:3](\O)P (retro-[2+2] cycloaddition): broken C1–C4, N2–C3; ΔE +12.0 ± 0.6 kcal/mol; activation energy 62.9 ± 2.1 kcal/mol